Calculated reaction path (electronic energies, gas phase; from a machine-learned potential, ±0.6 kcal/mol)

C1C[C@H]([C@@H]2CO2)N=N1 → CC(=O)C1CCN=N1

Start (Å)
C -1.37 -0.89 1.46
N -1.60 0.58 1.48
N -1.09 1.14 0.50
C -0.38 0.19 -0.40
C -0.82 -1.20 0.07
C 1.09 0.44 -0.24
C 1.81 1.35 -1.12
O 1.92 -0.07 -1.28
H -0.67 -1.10 2.27
H -2.31 -1.38 1.70
H -0.66 0.41 -1.43
H 0.01 -1.90 0.09
H -1.60 -1.60 -0.57
H 1.49 0.27 0.76
H 2.71 1.83 -0.77
H 1.26 1.85 -1.91

Saddle point (Å), 61.0 kcal/mol above the start
C -1.19 -0.91 1.45
N -1.35 0.57 1.51
N -0.97 1.12 0.47
C -0.44 0.15 -0.52
C -0.85 -1.22 -0.01
C 1.11 0.33 -0.54
C 1.57 1.67 -0.91
O 1.78 -0.64 -1.17
H -0.39 -1.16 2.15
H -2.10 -1.37 1.81
H -0.82 0.41 -1.50
H -0.04 -1.94 -0.13
H -1.72 -1.58 -0.55
H 1.46 0.25 0.52
H 1.65 2.44 -0.15
H 2.12 1.79 -1.83

Product (Å), -29.2 kcal/mol from the start
C -1.14 -1.31 1.36
N -0.96 0.05 1.91
N -0.61 0.87 1.05
C -0.44 0.23 -0.30
C -1.02 -1.17 -0.16
C 1.06 0.27 -0.61
C 1.65 1.64 -0.78
O 1.71 -0.74 -0.69
H -0.35 -1.92 1.80
H -2.09 -1.69 1.70
H -0.96 0.87 -1.01
H -0.35 -1.91 -0.59
H -1.99 -1.23 -0.63
H 1.39 2.26 0.08
H 1.22 2.12 -1.66
H 2.73 1.57 -0.89

Changing bonds at start, saddle and product (Å; atoms numbered as listed): C6–H14 1.09, 1.12, 2.13; C7–O8 1.43, 2.34, 2.39; C7–H14 2.19, 2.02, 1.09


C[C@@H]1COC[C@@H](C)S1 → C=CCOCC(C)S

Start (Å)
C 1.07 -0.78 2.35
C 0.64 -0.51 0.92
C 1.29 0.75 0.38
O 0.93 1.03 -0.96
C -0.43 1.38 -1.10
C -1.38 0.23 -0.82
C -1.23 -0.90 -1.82
S -1.17 -0.33 0.90
H 2.14 -0.99 2.38
H 0.86 0.07 2.98
H 0.54 -1.65 2.75
H 0.91 -1.35 0.28
H 1.03 1.60 1.02
H 2.37 0.63 0.37
H -0.55 1.71 -2.13
H -0.67 2.22 -0.43
H -2.40 0.62 -0.84
H -0.22 -1.29 -1.82
H -1.45 -0.54 -2.83
H -1.91 -1.72 -1.59

Saddle point (Å), 76.1 kcal/mol above the start
C 1.04 -1.07 2.37
C 0.54 -0.74 0.98
C 1.18 0.55 0.49
O 0.99 0.83 -0.88
C -0.17 1.56 -1.18
C -1.38 0.72 -1.43
C -1.34 -0.56 -2.00
S -1.28 -0.66 0.93
H 2.13 -1.18 2.38
H 0.77 -0.28 3.07
H 0.60 -2.00 2.73
H 0.84 -1.54 0.29
H 0.83 1.39 1.10
H 2.26 0.47 0.62
H 0.04 2.10 -2.12
H -0.38 2.30 -0.41
H -2.33 1.18 -1.21
H -0.39 -0.88 -2.43
H -2.24 -0.91 -2.50
H -1.38 -1.08 -0.84

Product (Å), 22.2 kcal/mol from the start
C 1.60 -0.84 2.59
C 0.71 -0.99 1.37
C 0.56 0.33 0.66
O -0.18 0.14 -0.52
C -0.41 1.35 -1.21
C -1.13 1.10 -2.49
C -1.50 -0.10 -2.93
S -0.90 -1.63 1.93
H 2.59 -0.50 2.29
H 1.18 -0.12 3.29
H 1.71 -1.80 3.11
H 1.14 -1.71 0.68
H 0.06 1.06 1.31
H 1.56 0.72 0.41
H 0.55 1.84 -1.42
H -0.99 2.03 -0.58
H -1.35 1.99 -3.07
H -1.28 -1.00 -2.36
H -2.02 -0.21 -3.87
H -1.52 -1.47 0.75

Bond lengths, start to saddle to product (Å; atoms in order): C6–S8 1.82, 2.74, 5.20; C7–H20 1.09, 1.27, 3.93; S8–H20 2.94, 1.83, 1.34


C=C[C@@]1(Cl)O[C@@H]1Cl → C=CC(Cl)(Cl)C=O

Start (Å)
C 0.81 1.16 1.21
C -0.35 0.59 0.89
C -0.58 -0.02 -0.44
Cl -2.17 0.33 -1.09
O 0.48 0.03 -1.36
C 0.10 -1.24 -0.87
Cl -0.60 -2.36 -1.99
H 1.62 1.21 0.49
H 0.96 1.59 2.19
H -1.17 0.54 1.58
H 0.82 -1.72 -0.21

Saddle point (Å), 38.0 kcal/mol above the start
C 0.72 0.42 1.56
C -0.51 0.42 1.01
C -0.71 0.12 -0.38
Cl -2.17 0.59 -1.05
O 0.54 0.46 -2.17
C 0.36 -0.39 -1.27
Cl -0.55 -2.17 -1.71
H 1.61 0.25 0.97
H 0.84 0.63 2.61
H -1.39 0.66 1.59
H 1.20 -0.86 -0.75

Product (Å), -13.5 kcal/mol from the start
C 0.56 0.64 1.44
C -0.49 -0.02 0.94
C -0.66 -0.31 -0.52
Cl -1.93 0.72 -1.19
O 0.85 0.70 -2.11
C 0.64 -0.15 -1.30
Cl -1.12 -2.03 -0.72
H 1.35 1.02 0.81
H 0.62 0.84 2.50
H -1.29 -0.38 1.58
H 1.39 -0.92 -1.03

Bond lengths, start to saddle to product (Å; atoms in order): C3–O5 1.41, 2.21, 2.42; C6–Cl7 1.74, 2.05, 2.64; C3–Cl7 2.81, 2.65, 1.79